Calculated reactions and barriers (gas phase, no zero-point energy; products apart; machine-learned potential, ±0.03 eV)

N#CCC(=N)O[CH2:1]C=[O:2]>>N#CCC(=N)O/[CH:1]=C\[OH:2]
broken C1–H3; formed O2–H3
ΔE 0.29 eV, Ea = 1.62 eV

N#CCC(OC[CH:2]=[O:3])=[NH:1]>>N#CCC1=[N:1][CH:2]([OH:3])CO1
broken N1–H4; formed N1–C2, O3–H4
ΔE -0.46 eV, Ea = 1.79 eV

N=C(OC[CH:2]=[O:3])[CH2:1]C#[N:4]>>N=C1OC[CH:2]([OH:3])[N:4]=C=[CH:1]1
broken C1–H5; formed C2–N4, O3–H5
ΔE 1.53 eV, Ea = 2.53 eV

O=CCO[C:1](=[NH:2])[CH2:3]C#[N:4]>>C(=[CH2:3])=[NH:4].O=CCO[C:1]#[N:2]
broken C1–C3, N2–H5; formed N4–H5
ΔE 2.33 eV, Ea = 2.88 eV

N#CCC(=N)O[CH2:1]C=[O:2]>>N#CCC(=N)O/[CH:1]=C/[OH:2]
broken C1–H3; formed O2–H3
ΔE 0.47 eV, Ea = 3.07 eV

N=C(C[C:3]#[N:4])O[CH2:1]C=[O:2]>>N=C1C[C:3](=[NH:4])[O:2]C=[CH:1]O1
broken C1–H5; formed O2–C3, N4–H5
ΔE 0.42 eV, Ea = 3.16 eV